Calculated reaction energies (electronic energies, gas phase; reactants and products apart; machine-learned potential, ±0.8 kcal/mol)

reaction, reaction energy (kcal/mol)
CC1(C)C=N1.N=C=NC1CN1 -> CC1(C)N[C@@H]1N=C=N[C@H]1CN1 | -28
CC1(C)C=N1.N=C=NC1CN1 -> CC1(C)NC1C(=N)/N=C1/CN1 | -28
CC1(C)C=N1.N=C=NC1CN1 -> N=C=NC1CN1.[C-]#[N+]C(C)C | -21
CC1CCC/C1=N\C#CO -> CC1CCC=C1N=C=CO | -8
CC1CCC/C1=N\C#CO -> CC1=C(NC#CO)CCC1 | 6